Computed activation energies (gas phase, no zero-point energy; relative to separate molecules; ±0.03 eV)

Reactions of NOC/C=C(\N)C#CCl

| product | barrier (eV) |
|---|---|
| C=CC(=N)C#CCl.NO | 1.69 |
| N=C(C#CCl)CCON | 3.54 |
| C#CCl.N=C=CCON | 4.12 |

Reactions of C=CC#CNN.CN=C=CBr

| product | barrier (eV) |
|---|---|
| C[N-]/C(=C/Br)CC=C=C=[NH+]N | 1.06 |
| CC(C#CNN)N(C)C#CBr | 1.95 |

Reactions of C/C=C(C)/C(Cl)=C(/C)N

| product | barrier (eV) |
|---|---|
| CC/C(C)=C(/Cl)C(C)=N | 1.29 |

Reactions of FC1=NCN=N1

| product | barrier (eV) |
|---|---|
| Fc1nc[nH]n1 | 1.25 |
| Fc1nnc[nH]1 | 1.65 |